Calculated reaction energies (electronic energies, gas phase; products apart; closed-shell steps only; from a machine-learned potential, ±0.02 eV)

CC=C=CC#N

| product | reaction energy (eV) |
|---|---|
| [C-]#[N+]C=C=CC | 1.07 |
| C=C/C=C\C#N | -0.66 |
| C#CC=C.C#N | 1.33 |
| CC#CC=C=N | 0.98 |
| N#CCC1=CC1 | 0.94 |


ClCCC=C=CC1CO1

| product | reaction energy (eV) |
|---|---|
| O=C/C=C\C=C/CCCl | -1.59 |
| C=CC=C=CC1CO1.Cl | 0.67 |
| O=C/C=C\C=C\CCCl | -1.66 |
| CC(=O)C=C=CCCCl | -1.35 |
| OC/C=C/C#CCCCl | -0.58 |
| OCC=C=C=CCCCl | -0.14 |


CC(=O)CCC=C=CC1CCC1

| product | reaction energy (eV) |
|---|---|
| CCC/C=C/C#CCCC(C)=O | -0.29 |